Calculated reaction energies (gas phase, no zero-point energy; relative to the pair in contact; products in contact; machine-learned potential, ±0.5 kcal/mol)

**CC#[O+].CCO[N+](=O)[O-]**
  CCOC(C)=O.O=[N+]=O   ΔE = 8.1 kcal/mol
  CC(=O)ON=O.CC=[OH+]   ΔE = -35.7 kcal/mol


**CO[N+](=O)[O-].[Cl-]**
  CCl.O=[N+]([O-])[O-]   ΔE = -3.5 kcal/mol
  C=O.O=NO.[Cl-]   ΔE = -34.8 kcal/mol
  COCl.O=N[O-]   ΔE = 30.2 kcal/mol


**C=[O+]C.O=[N+]([O-])OCBr**
  COCOCBr.O=[N+]=O   ΔE = -1.4 kcal/mol